Lowest calculated barriers found (gas phase, electronic energies; products apart; ±0.4 kcal/mol)

reaction, reaction energy, barrier (kcal/mol)
CS(=O)CC=O -> C=CO.C=S=O | 22.2 | 40.8
CS(=O)CC=O -> C[S+](O)/C=C\[O-] | 10.1 | 41.3
CS(=O)CC=O -> C[S+](O)/C=C/[O-] | 15.2 | 42.5
CS(=O)CC=O -> [CH2-][S+](C)OC=O | 12.7 | 44.3
CS(=O)CC=O -> [CH2-][S+](O)CC=O | 28.0 | 51.2
CS(=O)CC=O -> [CH2-][S+]1CC(O)O1 | 26.2 | 55.3
CS(=O)CC=O -> CS(=O)/C=C\O | 0.3 | 64.2
CS(=O)CC=O -> CS(=O)/C=C/O | 6.7 | 66.1
O=C(CCO)CC(F)F -> C=C(O)CC(F)F.C=O | 30.5 | 41.7
O=C(CCO)CC(F)F -> OC1(CC(F)F)CCO1 | 13.1 | 53.1
O=C(CCO)CC(F)F -> C=CC(=O)CC(F)F.O | 13.4 | 58.0
O=C(CCO)CC(F)F -> F.O=C(/C=C/F)CCO | 21.9 | 66.0
O=C(CCO)CC(F)F -> OCC/C(O)=C\C(F)F | 12.5 | 67.5
O=C(CCO)CC(F)F -> OC/C=C(\O)CC(F)F | 8.8 | 73.7
O=C(CCO)CC(F)F -> C=CO.O=CCC(F)F | 28.8 | 75.1
O=C(CCO)CC(F)F -> CC(F)F.O=C1CCO1 | 11.2 | 85.0
O=C(CCO)CC(F)F -> C=O.CC(=O)CC(F)F | 20.0 | 96.7
O=C(Cl)CO -> C=O.Cl.[C-]#[O+] | 23.7 | 41.2
O=C(Cl)CO -> Cl.O=C=CO | 40.6 | 48.2
O=C(Cl)CO -> O=CC(O)Cl | 7.8 | 55.6
O=C(Cl)CO -> OC1(Cl)CO1 | 27.0 | 64.2
O=C(Cl)CO -> OCCl.[C-]#[O+] | 9.0 | 66.4
O=C(Cl)CO -> O=C(O)CCl | -11.4 | 70.1
O=C(Cl)CO -> O/C=C(/O)Cl | 17.7 | 77.7